Calculated relative energies of isomers, kcal/mol (gas phase, no zero-point energy; best shapes found; machine-learned potential, ±0.6 kcal/mol)

| isomer | energy |
|---|---|
| CC(=O)C1(C)CCPN1 | 0.0 |
| C[C@@]1(O)P2CC[C@@]1(C)N2 | 9.0 |
| C=C(O)C1(C)CCPN1 | 12.0 |
| CCP/N=C(/C)C(C)=O | 16.9 |
| C/C(O)=C(\C)CCP=N | 25.5 |
| CC(=O)C(C)(N)CC=P | 25.9 |